Calculated reaction energies (electronic energies, gas phase; products apart; closed-shell steps only; machine-learned potential, ±0.03 eV)

CS[C:1]1(N=C(C)C)N[CH2:2]1>>CS/[C:1](N=C(C)C)=[NH+]\[CH2-:2]
broken C1–C2
ΔE = 0.56 eV

CS[C:1]1(N=C(C)[CH3:2])C[NH:3]1>>CS/[C:1](C[NH2:3])=N\C(C)=[CH2:2]
broken C1–N3, C2–H4; formed N3–H4
ΔE = -0.53 eV

C[C:4](C)=N[C:3]1([S:2][CH3:1])CN1>>C[CH:4](C)/N=[C:3]1/CN1.[CH2:1]=[S:2]
broken C1–H5, S2–C3; formed C4–H5
ΔE = 1.62 eV

CC(=N[C:2]1([S:1]C)CN1)[CH3:3]>>CC(/N=[C:2]1/CN1)=[CH2:3].C[SH:1]
broken S1–C2, C3–H4; formed S1–H4
ΔE = 1.43 eV

CSC1([N:1]=C(C)[CH3:2])CN1>>CSC1([NH:1]C(C)=[CH2:2])CN1
broken C2–H3; formed N1–H3
ΔE = 0.19 eV

C[C@]1([C@:2](Cl)([CH3:1])[O:3]C#[N:4])NO1>>C(=[O:3])=[NH:4].CC1([C:2](Cl)=[CH2:1])NO1
broken C1–H5, C2–O3; formed N4–H5
ΔE = -0.27 eV

C[C@]1([C@@:2](OC#N)([CH3:1])[Cl:3])NO1>>CC1([C:2](OC#N)=[CH2:1])NO1.[ClH:3]
broken C1–H4, C2–Cl3; formed Cl3–H4
ΔE = 1.00 eV

C[C@](Cl)(OC#N)[C@@:1]1([CH3:2])N[O:3]1>>CC(Cl)(OC#N)[C:1](N[OH:3])=[CH2:2]
broken C1–O3, C2–H4; formed O3–H4
ΔE = -0.02 eV

N/C(=C(\N)[CH:2]1C(=[S:4])[CH2:3]1)[OH:1]>>NC(/C(N)=[CH:2]\C(=[CH2:3])[SH:4])=[O:1]
broken O1–H5, C2–C3; formed S4–H5
ΔE = -1.79 eV

N/C(=C(\N)[CH:2]1C[C:3]1=S)[OH:1]>>NC(/C(N)=[CH:2]\C[CH:3]=S)=[O:1]
broken O1–H4, C2–C3; formed C3–H4
ΔE = -1.72 eV

N/C(=C(\N)[CH:2]1C[C:3]1=[S:4])[OH:1]>>NC(/C(N)=[C:2]1/C[CH:3]1[SH:4])=[O:1]
broken O1–H5, C2–H6; formed C3–H6, S4–H5
ΔE = -1.14 eV

N/C(O)=C(\N)[CH:1]1C[C:2]1=[S:3]>>N/C(O)=C(\N)[C@@:1]12C[C@@H:2]1[S:3]2
broken C1–H4; formed C1–S3, C2–H4
ΔE = 0.29 eV